Addition, calculated barrier and reaction energy (gas phase, electronic energies; relative to separate molecules; closed-shell steps only; from a machine-learned potential)

(barrier, reaction energy; kcal/mol)
Cc1ncc(F)o1.NCC12CC1=N2 → C[C@@]1(N2C3=C[C@@]32CN)NC=C(F)O1: 35 ± 1, +19 ± 1
NC(=S)C=O.PCS/C=C/S → NC(=S)[C@@H](O)[C@@H](C=S)SCP: 16 ± 1, -14 ± 1
C/C(S)=C\C#N.OC/C(Br)=C/Br → CC(=S)[C@@H](C#N)[C@H](Br)[C@@H](Br)CO: 27 ± 1, -23 ± 1
CCCC1NS1.NCC#CS → NC[C@@H]([C]S)CCC[C@H]1NS1: 64 ± 2, +8 ± 1
FC1C=CO1.FC1NO[SiH2]1 → F[C@@H]1OC[C@H]1[Si@@H]1ON[C@H]1F: 22 ± 1, -43 ± 1